[R]C=C=O with isoprene ([4+2] cycloaddition): calculated barriers for 5 substituents R (gas phase, electronic energies; relative to separate molecules; lowest routes found)

R = hydroxy: C=CC(=C)C.O=C=CO → CC1=CCC(=O)C(O)C1

R,barrier / kJ/mol,reaction energy / kJ/mol
hydroxy,73 ± 2,-272 ± 2
2-thienyl,114 ± 9,-197 ± 4
formyl,128 ± 2,-170 ± 2
carboxymethyl,128 ± 2,-212 ± 2
aminomethyl,138 ± 3,-208 ± 3